Computed reactions and their energies (gas phase, electronic energies; relative to the pair in contact; products in contact; machine-learned potential)

CC#[O+].COO
  C/C(O)=[O+]/CO   ΔE -84.4 ± 0.2 kcal/mol
  COOC(C)=[OH+]   ΔE -18.8 ± 0.2 kcal/mol
  C/[O+]=C(/C)OO   ΔE -14.4 ± 0.2 kcal/mol

---

CC(=O)OCOO.[N-]=[N+]=[N-]
  CC(=O)OCO.[N-]=NN=O   ΔE -9.6 ± 0.8 kcal/mol
  CC(=O)OC(O)O.[N-]=[N+]=[N-]   ΔE -68.5 ± 0.7 kcal/mol
  CC(=O)OC=O.O.[N-]=[N+]=[N-]   ΔE -67.0 ± 0.7 kcal/mol

---

COc1ccc(COO)cc1.O=N[O-]
  COc1ccc(C(O)O)cc1.O=N[O-]   ΔE -73.7 ± 1.0 kcal/mol

---

F.[O-]C#CC1CO1
  COC=C=C=O.[F-]   ΔE 10.9 ± 0.5 kcal/mol

---

O=CCOO.[BH4-]
  O=CCO.[BH3-]O   ΔE -91.0 ± 0.4 kcal/mol
  [BH3-]C(O)COO   ΔE -17.8 ± 0.5 kcal/mol

---

CC(=O)OCOO.[Cl-]
  CC(=O)OCO.[O-]Cl   ΔE 3.0 ± 0.6 kcal/mol
  C=O.CC(=O)[O-].OCl   ΔE 1.4 ± 0.6 kcal/mol
  CC(=O)[O-].OOCCl   ΔE 25.3 ± 0.6 kcal/mol
  CC(=O)OC(O)O.[Cl-]   ΔE -67.9 ± 0.6 kcal/mol
  CC1(O)OCOO1.[Cl-]   ΔE 6.8 ± 0.6 kcal/mol

---

COO.O=[N+]=O
  COO[N+](=O)O   ΔE -4.1 ± 2.1 kcal/mol
  O=[N+](O)OCO   ΔE -73.5 ± 2.0 kcal/mol
  C=[O+]O.O=NO   ΔE -36.2 ± 2.1 kcal/mol
  CO[OH+][O-].N#[O+]   ΔE 26.4 ± 2.1 kcal/mol
  CO[N+](=O)OO   ΔE -4.8 ± 2.1 kcal/mol